Computed reactions and their energies (gas phase, electronic energies; reactants and products apart; closed-shell steps only; from a machine-learned potential, ±3 kJ/mol)

C=CC(CN)OC(C)=N
- CC(=O)NC/C=C/CN: reaction energy -62 kJ/mol
- C=C=CCN.CC(=N)O: reaction energy 106 kJ/mol
- C=CC(=O)CN.C[C]N: reaction energy 211 kJ/mol
- C.C=CC1CNC(=N)O1: reaction energy 1 kJ/mol
- CC(=N)OC1CCNC1: reaction energy -50 kJ/mol
- N=C1CCCC(CN)O1: reaction energy -71 kJ/mol
- C=CCOC(C)=N.C=N: reaction energy 101 kJ/mol

CC1=C=C(C)C(=S)CC1
- C=C1CCC2(S)C(C)=C12: reaction energy 76 kJ/mol
- CC1=CCC2(S)C(C)=C12: reaction energy 78 kJ/mol
- C=C1C=C(C)CCC1=S: reaction energy -161 kJ/mol

C=C(O)PCO.CC(O)/C=N\N
- C[C@H](O)[C@H](CC(=O)PCO)NN: reaction energy -113 kJ/mol

C=CC(F)F.Cc1ccns1
- C=C1SN=C[C@H]1[C@@H](C)C(F)F: reaction energy -19 kJ/mol
- C[C@]12C=CN(C[C@@H]1C(F)F)S2: reaction energy 36 kJ/mol
- C[C@]12C=CN(S1)[C@@H](C(F)F)C2: reaction energy 49 kJ/mol
- C=C1SN=CC1CCC(F)F: reaction energy -18 kJ/mol
- C[C@H]1SN=C[C@@H]1CC=C(F)F: reaction energy 11 kJ/mol
- CC1(CC=C(F)F)CC=NS1: reaction energy 6 kJ/mol
- CC1=CCN(CC=C(F)F)S1: reaction energy 74 kJ/mol

C=C(OC)C(CO)CNC
- C=O.CNC/C=C(/C)OC: reaction energy 99 kJ/mol
- CNC[C@H]1CO[C@]1(C)OC: reaction energy 20 kJ/mol
- C=C(CCNC)OC.C=O: reaction energy 86 kJ/mol
- C=C(CCO)OC.C=NC: reaction energy 87 kJ/mol
- CO[C@H]1CN(C)C[C@@H]1CO: reaction energy -29 kJ/mol

C=CC(CC#N)OC(C)=N
- CC(=O)NC/C=C/CC#N: reaction energy -62 kJ/mol
- C=C/C=C\C#N.CC(N)=O: reaction energy -2 kJ/mol
- C=C/C=C/C#N.CC(N)=O: reaction energy -1 kJ/mol
- C=CC(CC#N)OC(=C)N: reaction energy 57 kJ/mol
- C=C=CCC#N.CC(=N)O: reaction energy 115 kJ/mol
- C.C=CC(CC#N)OC#N: reaction energy 117 kJ/mol

C=C1C2=C(C)[C@H]2C[C@@]1(O)CF
- C=C1C2=C(C)[C@](O)(CF)C[C@H]12: reaction energy 18 kJ/mol
- C=CC1=CCC(O)(CF)C1=C: reaction energy -206 kJ/mol
- C=C1/C(=C/C)C=CC1(O)CF: reaction energy -205 kJ/mol
- C=C=C1CCC(O)(CF)C1=C: reaction energy -143 kJ/mol
- C=C1C(CF)=CC2C(C)=C12.O: reaction energy 52 kJ/mol
- C=C(C(=O)CF)C1=C(C)C1C: reaction energy -54 kJ/mol

C1COC2CCCN2C1
- [CH-]1CC[NH+]2CCCOC12: reaction energy 299 kJ/mol
- C=CCN1CCCC1O: reaction energy 55 kJ/mol
- [CH-]1CC2OCCC[NH+]2C1: reaction energy 314 kJ/mol
- CCCN1CCCC1=O: reaction energy -89 kJ/mol
- CCCC1N=CCCO1: reaction energy 23 kJ/mol